Calculated barriers (gas phase, electronic energies; closed-shell steps only; from a machine-learned potential)

{"reactant": "CCC/C=C(/C)CF", "reactions_kj_mol": [{"product": "C=C(C)/C=C\\CC.F", "barrier": 276, "error": 3, "type": "loss of hydrogen fluoride"}, {"product": "CC(CF)C1CCC1", "barrier": 421, "error": 2}]}

{"reactant": "CC1(C)NOCC1=O", "reactions_kj_mol": [{"product": "CC(C)(N)C(=O)C=O", "barrier": 234, "error": 9}, {"product": "C=C(C)NOCC=O", "barrier": 326, "error": 3}, {"product": "CC1(C)NOC=C1O", "barrier": 351, "error": 2, "type": "[1,3] hydrogen shift"}, {"product": "CC1(C)N2OCC21O", "barrier": 364, "error": 2}]}